Calculated reaction energies (gas phase, electronic energies; reactants and products apart; ±0.7 kcal/mol)

reaction, reaction energy (kcal/mol)
BC(C)C(F)(F)N=C(C)C -> BF.C/C=C(\F)N=C(C)C | -12.3
BC(C)C(F)(F)N=C(C)C -> B/C(C)=C(\F)N=C(C)C.F | +15.1
BC(C)C(F)(F)N=C(C)C -> B/C(C)=C(/F)N=C(C)C.F | +14.4
BC(C)C(F)(F)N=C(C)C -> BC(C)/C(F)=N/C(=C)C.F | +17.8
BC(C)C(F)(F)N=C(C)C -> BC(C)C(F)(F)NC(=C)C | +3.9
CCCN1SCN=NC1S -> CCCN(C=S)SCN=N | -6.4
CCCN1SCN=NC1S -> CCCN1SCN=[NH+]C1[S-] | +18.1
CCCN1SCN=NC1S -> CCC[NH+]1SCN=NC1[S-] | +22.4
CCCN1SCN=NC1S -> C=N/N=C/S.CCCN=S | +30.9
CCCN1SCN=NC1S -> CCCN1C=NN=CS1.S | +4.5
C/C(Cl)=N\N.NCC=S -> CC(Cl)(N=N)SCCN | -14.6
C/C(Cl)=N\N.NCC=S -> NCC(S)C/C(Cl)=N\N | -24.7
CC1=CC(C)(F)N1C -> C/N=C(C)/C=C(\C)F | -11.7
CC1=CC(C)(F)N1C -> C/N=C(C)/C=C(/C)F | -12.8
CC1=CC(C)(F)N1C -> C=C1[CH-]C(C)(F)[NH+]1C | +38.5